Loss of methylamine: 5 computed examples (gas phase, no zero-point energy; closed-shell steps only; ±0.6 kcal/mol)

barrier in kcal/mol
C=C[C@@H](CC)S[C@@H](O)NC | C=CC(CC)SC=O.CN | 36.9
CNOC(C#N)[SiH2]S | CN.N#CC(=O)[SiH2]S | 49.0
C[SiH2]CSC(C)SCN | CN.C[SiH2]CSC(C)=S | 57.9
CNC(C)C#CON | C=CC#CON.CN | 69.7
NCC(O)COCCl | CN.O=CCOCCl | 92.2